Computed reactions and their energies (gas phase, no zero-point energy; relative to separate molecules; machine-learned potential, ±0.6 kcal/mol)

# C=C(C)c1ccco1.O=CO
  C=C(C)C1=CCC(OC=O)O1   ΔE -2.0 kcal/mol  (addition)
  C=C(C)[C@@]12C=C[C@@H](O1)[C@H](O)O2   ΔE 21.4 kcal/mol  ([4+2] cycloaddition)
  C=C(C)[C@@]12C=C[C@@H](O[C@@H]1O)O2   ΔE 20.3 kcal/mol  ([4+2] cycloaddition)
  CC1=C2OC=C[C@@H]2[C@H](O)OC1   ΔE 10.0 kcal/mol  ([4+2] cycloaddition)
  CC(COC=O)c1ccco1   ΔE -10.7 kcal/mol  (addition)
  C=C(C)[C@@H]1OC=C[C@H]1OC=O   ΔE 6.8 kcal/mol  (addition)
  C=C(C)C1(C(=O)O)C=CCO1   ΔE 0.4 kcal/mol  (addition)

# CC(=O)Oc1ccco1.O=CO
  CC(=O)OC1=CC(OC=O)CO1   ΔE -1.6 kcal/mol  (addition)
  CC(=O)OC1=CCC(OC=O)O1   ΔE -3.6 kcal/mol  (addition)
  CC(=O)O[C@@H]1OC=C[C@H]1OC=O   ΔE -4.1 kcal/mol  (addition)
  CC(=O)O[C@@H]1C=C[C@@H](C(=O)O)O1   ΔE -15.0 kcal/mol  (addition)

# Clc1ccco1.O=CO
  O[C@@H]1O[C@@]2(Cl)C=C[C@@H]1O2   ΔE 14.9 kcal/mol  ([4+2] cycloaddition)
  O[C@@H]1O[C@@H]2C=C[C@@]1(Cl)O2   ΔE 16.3 kcal/mol  ([4+2] cycloaddition)
  O=COC1C=C(Cl)OC1   ΔE 0.0 kcal/mol  (addition)
  O=COC1(Cl)CC=CO1   ΔE -1.8 kcal/mol  (addition)
  O=COC1CC=C(Cl)O1   ΔE -2.5 kcal/mol  (addition)
  O=CO[C@@H]1C=CO[C@H]1Cl   ΔE -1.1 kcal/mol  (addition)
  O=C(O)[C@@H]1C=C[C@@H](Cl)O1   ΔE -11.9 kcal/mol  (addition)

# CN(C)c1ccco1.O=CO
  CN(C)C1=CC(OC=O)CO1   ΔE -3.8 kcal/mol  (addition)
  CN(C)[C@@]12C=C[C@@H](O1)[C@@H](O)O2   ΔE 12.5 kcal/mol  ([4+2] cycloaddition)
  CN(C)[C@@]12C=C[C@@H](O[C@@H]1O)O2   ΔE 17.8 kcal/mol  ([4+2] cycloaddition)
  CN(C)C1=C[C@@H](C=O)[C@@H](O)O1   ΔE 2.5 kcal/mol
  CN(C)c1cc(C(O)O)co1   ΔE -1.8 kcal/mol  (addition)